Calculated reactions, lowest barriers found (electronic energies, gas phase; reactants and products apart; closed-shell steps only)

{"reactant": "ClCC1=CCN1.N=NP1[C@@H]2O[C@@H]21", "reactions_kj_mol": [{"product": "ClCC1=NC[C@@H]1NNP1[C@@H]2O[C@@H]21", "reaction_energy": -130, "barrier": 108, "error": 4, "type": "addition"}, {"product": "NN(P1[C@@H]2O[C@@H]21)[C@@]1(CCl)C=CN1", "reaction_energy": -93, "barrier": 134, "error": 4, "type": "addition"}]}


{"reactant": "C[C@@]12N=CC[C@@H]1CS2", "reactions_kj_mol": [{"product": "CC1=NC=CC1CS", "reaction_energy": 5, "barrier": 155, "error": 3}, {"product": "CC1=N[C@H]2C[C@@H]1CS2", "reaction_energy": -40, "barrier": 164, "error": 9, "type": "[1,3] shift of a group"}, {"product": "C=C1N=CCC1CS", "reaction_energy": 15, "barrier": 185, "error": 9}, {"product": "C=CC/C=N\\C(C)=S", "reaction_energy": 70, "barrier": 254, "error": 2}, {"product": "C=CCC1N=C(C)S1", "reaction_energy": 60, "barrier": 335, "error": 9}]}


{"reactant": "CC(N)(O)OCNN", "reactions_kj_mol": [{"product": "CC(=O)OCNN.N", "reaction_energy": -10, "barrier": 172, "error": 2, "type": "loss of ammonia"}, {"product": "CC(=N)OCNN.O", "reaction_energy": 35, "barrier": 199, "error": 2, "type": "loss of water"}, {"product": "C=NN.CC(N)(O)O", "reaction_energy": 40, "barrier": 223, "error": 2}]}


{"reactant": "FC[C@@]12C=C[C@@H]1C2", "reactions_kj_mol": [{"product": "FCC1=CC=CC1", "reaction_energy": -194, "barrier": 120, "error": 9, "type": "ring opening"}, {"product": "FCC1=C[C@@H]2C[C@H]12", "reaction_energy": 1, "barrier": 132, "error": 2, "type": "[1,3] shift of a group"}, {"product": "C=C1CC=C1CF", "reaction_energy": -76, "barrier": 260, "error": 9}, {"product": "C=C1CC=CC1F", "reaction_energy": -178, "barrier": 264, "error": 2}]}